Loss of isocyanic acid: 4 computed examples (electronic energies, gas phase; closed-shell steps only; machine-learned potential)

barrier in kcal/mol
NC(=O)N1C=C=NC1 | N=C=O.[C]1C=NCN1 | 50.4 ± 2.1
CS(=O)(=O)OCCC(N)=O | CCOS(C)(=O)=O.N=C=O | 88.3 ± 0.7
NC(=O)C1CSCS1 | C1CSCS1.N=C=O | 86.5 ± 0.6
NC1=NOCC1N=C=O | N=C=O.Nc1ccon1 | 62.0 ± 0.6